Calculated reactions, lowest barriers found (gas phase, electronic energies; reactants and products apart; closed-shell steps only; from a machine-learned potential)

Reactions of CC/C(C)=C1/CNC1C

| product | barrier (kJ/mol) | reaction energy (kJ/mol) | kind |
|---|---|---|---|
| C.C/C=C(\C)C1=CNC1 | 339 ± 3 | +82 ± 3 | loss of methane |

Reactions of C[C@H]1CP2N[C@]12O

| product | barrier (kJ/mol) | reaction energy (kJ/mol) | kind |
|---|---|---|---|
| CC1C[P-][NH+]=C1O | 78 ± 2 | +4 ± 2 | ring opening |
| CCCP1=[NH+]C=1[O-] | 334 ± 2 | -17 ± 2 |  |

Reactions of C[C@H](P)[C@@](O)(CN)CO

| product | barrier (kJ/mol) | reaction energy (kJ/mol) | kind |
|---|---|---|---|
| CC(P)/C(=C/N)CO.O | 280 ± 3 | +51 ± 3 | loss of water |
| C/C(P)=C(\CN)CO.O | 293 ± 3 | +76 ± 3 | loss of water |
| CC(P)C(=O)CO.CN | 376 ± 3 | +51 ± 3 | loss of methylamine |

Reactions of CC(=N)CC#N.CSC(=O)CO

| product | barrier (kJ/mol) | reaction energy (kJ/mol) | kind |
|---|---|---|---|
| CSC(O)(CO)/N=C(\C)CC#N | 152 ± 4 | -2 ± 4 | addition |
| CSC(O)(CO)N=C=CC(C)=N | 209 ± 4 | +85 ± 4 | addition |
| CSC(=O)COC(=N)CC(C)=N | 229 ± 4 | -28 ± 4 | addition |
| COCC(=O)SC.N#CCC=N | 462 ± 9 | +73 ± 4 |  |

Reactions of C[Si]1(F)NN1C=O

| product | barrier (kJ/mol) | reaction energy (kJ/mol) | kind |
|---|---|---|---|
| C[Si]1(F)NN=CO1 | 96 ± 2 | -203 ± 2 | [1,3] shift of a group |
| C[Si]1(F)N=CON1 | 122 ± 3 | -58 ± 2 | [1,3] shift of a group |
| C/[Si](F)=[NH+]/N=C\[O-] | 168 ± 2 | +124 ± 9 | ring opening |
| C[SiH](F)NN=C=O | 192 ± 2 | -20 ± 2 |  |

Reactions of C=C=C(C(=C)O)C(S)CC

| product | barrier (kJ/mol) | reaction energy (kJ/mol) | kind |
|---|---|---|---|
| C=C=C1[C@H](CC)S[C@]1(C)O | 158 ± 9 | -16 ± 3 |  |
| C=C[C@]1([C@H](S)CC)CC1=O | 196 ± 3 | +22 ± 3 |  |
| C=C(O)C#CC.CCC=S | 198 ± 3 | +96 ± 3 |  |
| C=C=O.CC#CC(S)CC | 211 ± 3 | +74 ± 3 | loss of ketene |
| C#C/C(=C(/C)O)C(S)CC | 322 ± 3 | 0 ± 3 | [1,5] hydrogen shift |

Reactions of C=C1CPC1=S.Cc1c[nH]cn1

| product | barrier (kJ/mol) | reaction energy (kJ/mol) | kind |
|---|---|---|---|
| C[C@]12CC3=C(PC3)S[C@H]1NC=N2 | 61 ± 4 | -89 ± 4 | [4+2] cycloaddition |
| C=C1CP=C1SC1(C)CNC=N1 | 100 ± 4 | -25 ± 4 | addition |
| SC1=C(CCc2c[nH]cn2)CP1 | 184 ± 4 | -89 ± 4 | addition |

Reactions of CC[C@H]1C=N[C@@H](Cl)C1

| product | barrier (kJ/mol) | reaction energy (kJ/mol) | kind |
|---|---|---|---|
| CC[C@@H]1CC=N[C@@H]1Cl | 199 ± 2 | +1 ± 2 | [1,3] shift of a group |
| CCC1C=CN=C1.Cl | 210 ± 2 | +71 ± 2 | loss of hydrogen chloride |
| C=C.ClC1CC=CN1 | 281 ± 2 | +121 ± 2 | loss of ethylene |
| CCC1C=[NH+][C-](Cl)C1 | 321 ± 2 | +157 ± 2 | [1,2] hydrogen shift |
| [C-]#[N+]C(Cl)CCCC | 340 ± 2 | +86 ± 2 |  |
| CC/C(C)=C/N=C/Cl | 379 ± 3 | +58 ± 2 |  |